Computed barriers for different R in [R]C=CC[SiH3] ([1,3] shift of a group) (electronic energies, gas phase; lowest routes found; machine-learned potential, ±0.5 kcal/mol)

R = trimethylsilyl: C[Si](C)(C)/C=C/C[SiH3] → C=CC([SiH3])[Si](C)(C)C

R,barrier / kcal/mol,reaction energy / kcal/mol
silyl,45.9,0.2
chloromethyl,49.3,2.6
trimethylsilyl,45.8,-0.6
chloro,49.9,2.1
dihydroxyboryl,43.7,-0.9
methoxymethyl,48.5,1.4